Computed reactions and their energies (gas phase, electronic energies; reactants and products apart; closed-shell steps only; from a machine-learned potential, ±0.03 eV)

{
 "reactant": "CN(C)NS.ClC1=CCOC1",
 "reactions_ev": [
  {
   "product": "CN(C)NS[C@H]1COC[C@@H]1Cl",
   "reaction_energy": -1.06,
   "type": "addition"
  },
  {
   "product": "CN(C)N[C@H]1COC[C@]1(S)Cl",
   "reaction_energy": -1.26
  },
  {
   "product": "CN(CC1(Cl)CCOC1)NS",
   "reaction_energy": -1.12,
   "type": "addition"
  }
 ]
}

---

{
 "reactant": "C=C1ONC1O.C=CC12C=C1C2",
 "reactions_ev": [
  {
   "product": "C=C[C@]12C[C@@H]1[C@H]2CC1=C(O)NO1",
   "reaction_energy": -2.03,
   "type": "addition"
  }
 ]
}

---

{
 "reactant": "C=C1OC=CNC1C",
 "reactions_ev": [
  {
   "product": "C=C1OCC=[NH+][C-]1C",
   "reaction_energy": 0.96,
   "type": "hydrogen shift"
  },
  {
   "product": "C=C=CC.N=CC=O",
   "reaction_energy": 1.56,
   "type": "retro-[4+2] cycloaddition"
  },
  {
   "product": "CC1=[O+][CH-]C=NC1C",
   "reaction_energy": 1.02,
   "type": "[1,4] hydrogen shift"
  },
  {
   "product": "C#CC(C)N/C=C\\O",
   "reaction_energy": 1.2
  },
  {
   "product": "C=C=C(C)NCC=O",
   "reaction_energy": 0.74
  },
  {
   "product": "C=CO/C=C\\N=C\\C",
   "reaction_energy": 0.74
  }
 ]
}

---

{
 "reactant": "C1=CC2(C1)COCN2",
 "reactions_ev": [
  {
   "product": "C=C/C=C1/COCN1",
   "reaction_energy": -0.6,
   "type": "ring opening"
  },
  {
   "product": "C=CCC1=NCOC1",
   "reaction_energy": -0.81
  },
  {
   "product": "C=NC1(CO)C=CC1",
   "reaction_energy": 0.22
  },
  {
   "product": "C/C=C\\C1=NCOC1",
   "reaction_energy": -0.94
  }
 ]
}

---

{
 "reactant": "COP(O)CS.N=CON=C=S",
 "reactions_ev": [
  {
   "product": "COP(O)CSC(=S)NOC=N",
   "reaction_energy": -1.07,
   "type": "addition"
  }
 ]
}

---

{
 "reactant": "CC(=C=N)NN.CON1CC1=S",
 "reactions_ev": [
  {
   "product": "CON1CC1SC(=N)/C(C)=N\\N",
   "reaction_energy": -2.37,
   "type": "addition"
  }
 ]
}

---

{
 "reactant": "CN=C=C(C)/C=C(/C)S",
 "reactions_ev": [
  {
   "product": "C/N=C\\C(C)=C/C(C)=S",
   "reaction_energy": -0.26,
   "type": "[1,5] hydrogen shift"
  }
 ]
}

---

{
 "reactant": "CC12C=C[BH2-][NH+]1CC2",
 "reactions_ev": [
  {
   "product": "CC1=CCBNCC1",
   "reaction_energy": -1.51
  },
  {
   "product": "CN1BC=CC1(C)C",
   "reaction_energy": -1.5
  }
 ]
}